Easiest reactions found, calculated (electronic energies, gas phase; relative to separate molecules; products apart, ions in contact; closed-shell steps only)

{"reactant": "C1=CC2CCC=C12", "reactions_kcal_mol": [{"product": "C1=CC=CCCC=1", "barrier": 33, "reaction_energy": 1, "error": 1, "type": "ring opening"}, {"product": "C1=CC2=CCC2C1", "barrier": 52, "reaction_energy": -4, "error": 1, "type": "[1,5] hydrogen shift"}, {"product": "C1=CC2=C1CCC2", "barrier": 82, "reaction_energy": 29, "error": 1, "type": "[1,3] hydrogen shift"}]}

{"reactant": "C#C[C@H](CC)[Si@H](C)NC", "reactions_kcal_mol": [{"product": "C=C.C=C=C[SiH](C)NC", "barrier": 59, "reaction_energy": 23, "error": 1, "type": "loss of ethylene"}, {"product": "CC[C@H]1C=CN(C)[Si@H]1C", "barrier": 86, "reaction_energy": -24, "error": 1}]}

{"reactant": "CC1=C(N)S1.O/N=C/C1CO1", "reactions_kcal_mol": [{"product": "CC1SC1=[NH2+].[O-]/N=C/C1CO1", "barrier": 11, "reaction_energy": 10, "error": 1, "type": "hydrogen transfer between molecules"}]}

{"reactant": "CNC1(C#N)CO1", "reactions_kcal_mol": [{"product": "C/N=C(\\C#N)CO", "barrier": 32, "reaction_energy": -18, "error": 1}, {"product": "CN/C(C#N)=C/O", "barrier": 70, "reaction_energy": -16, "error": 1}, {"product": "CN/C(C#N)=C\\O", "barrier": 72, "reaction_energy": -20, "error": 1}, {"product": "C=N.N=C=C1CO1", "barrier": 76, "reaction_energy": 63, "error": 1}, {"product": "C#N.C/N=C1/CO1", "barrier": 92, "reaction_energy": 25, "error": 2, "type": "loss of hydrogen cyanide"}, {"product": "CNC(=C=N)C=O", "barrier": 94, "reaction_energy": -1, "error": 2}]}

{"reactant": "C=COC1CO1.FCCN=S", "reactions_kcal_mol": [{"product": "FC/C=N/SCCOC1CO1", "barrier": 14, "reaction_energy": -41, "error": 2, "type": "addition"}, {"product": "O=CCSN(CCF)C1CO1", "barrier": 51, "reaction_energy": -45, "error": 2}, {"product": "FCCN1SCCOC12CO2", "barrier": 65, "reaction_energy": -53, "error": 2}]}

{"reactant": "C/N=C(/C)OCC(C)(N)F", "reactions_kcal_mol": [{"product": "C/N=C(/C)OCC(C)=N.F", "barrier": 43, "reaction_energy": 16, "error": 1, "type": "loss of hydrogen fluoride"}, {"product": "C/N=C(/C)O/C=C(\\C)N.F", "barrier": 45, "reaction_energy": 20, "error": 1, "type": "loss of hydrogen fluoride"}, {"product": "C=C(N)CO/C(C)=N\\C.F", "barrier": 46, "reaction_energy": 20, "error": 1, "type": "loss of hydrogen fluoride"}, {"product": "C=C(NC)OCC(C)(N)F", "barrier": 68, "reaction_energy": 11, "error": 1, "type": "[1,3] hydrogen shift"}, {"product": "C=NC(C)=O.CC(C)(N)F", "barrier": 73, "reaction_energy": 4, "error": 1}, {"product": "CC(=O)N(C)CC(C)(N)F", "barrier": 84, "reaction_energy": -20, "error": 1, "type": "[1,3] shift of a group"}]}

{"reactant": "CCN(S)NC#N", "reactions_kcal_mol": [{"product": "CCN=S.N=C=N", "barrier": 37, "reaction_energy": 9, "error": 2}, {"product": "C/C=N/S.N=C=N", "barrier": 38, "reaction_energy": -9, "error": 1}, {"product": "C/C=N\\S.N=C=N", "barrier": 40, "reaction_energy": -8, "error": 1}, {"product": "CCN=S.N#CN", "barrier": 48, "reaction_energy": 5, "error": 2}]}

{"reactant": "C=C(C)NC(C)(S)OC", "reactions_kcal_mol": [{"product": "CC(C)=N.COC(C)=S", "barrier": 32, "reaction_energy": -2, "error": 1}, {"product": "C=C(C)N.COC(C)=S", "barrier": 33, "reaction_energy": 2, "error": 1}, {"product": "COC(C)([S-])[NH+]=C(C)C", "barrier": 33, "reaction_energy": 13, "error": 1, "type": "[1,5] hydrogen shift"}, {"product": "C=C(C)[NH2+]C(C)([S-])OC", "barrier": 36, "reaction_energy": 20, "error": 1, "type": "[1,3] hydrogen shift"}, {"product": "C=C(C)NC(C)=S.CO", "barrier": 42, "reaction_energy": 3, "error": 1, "type": "loss of methanol"}]}